[1,3] shift of a group, calculated (electronic energies, gas phase; closed-shell steps only)

(barrier; kcal/mol)
C[Si](C)(C)[C@H]1C=CCC[C@@H]1[N+](=O)[O-] | C[Si](C)(C)C1/C=C\CC/C=[N+](/[O-])O1 | 92 ± 2
C=CC#CO/C=C\CF | C=CC(=C=O)/C=C\CF | 50 ± 2
OC1=CC(Br)CC1 | OC1(Br)C=CCC1 | 28 ± 1
C/N=C(\N)N(C)C=O | C/N=C/O/C(N)=N/C | 65 ± 1
CC=C=C1CN1O | C/C=C(/O)C1=NC1 | 47 ± 1
CC(O)OC(=O)/N=C\Cl | C[C@H](O)O[C@@H](Cl)N=C=O | 52 ± 1
CSC(F)(N=O)/C(Br)=C/F | CS/C(F)=C(/Br)C(F)N=O | 24 ± 2
CCC(=S)N(C)CN | CC/C(=N/CN)SC | 88 ± 2